Lowest calculated barriers found (gas phase, no zero-point energy; relative to separate molecules)

From C=C1C/C1=C\C.CC1NC1=S
  C=C1CC1(CC)NC(C)=C=S   reaction energy -1.54 ± 0.03 eV, barrier 2.32 ± 0.09 eV
  CC1=C([C@@H](C)[C@]2(C)NC2=S)C1   reaction energy -1.15 ± 0.03 eV, barrier 2.39 ± 0.03 eV
  CCC1=C(CC2(C)NC2=S)C1   reaction energy -1.09 ± 0.03 eV, barrier 2.56 ± 0.04 eV